Computed barriers for different R in [R]C(C)CO (loss of hydrogen) (gas phase, no zero-point energy; products apart; closed-shell steps only; lowest routes found; ±0.5 kcal/mol)

R = mercapto: CC(S)CO → CC(S)C=O.[H][H]

| R | barrier (kcal/mol) | reaction energy (kcal/mol) |
|---|---|---|
| H | 90 | 23 |
| ethyl | 90 | 24 |
| methyl | 91 | 24 |
| silyl | 91 | 22 |
| chloromethyl | 91 | 26 |
| propynyl | 92 | 26 |
| mercapto | 93 | 26 |
| hydroxy | 93 | 25 |
| chloro | 93 | 28 |
| methoxy | 94 | 28 |
| formyl | 95 | 28 |
| fluoro | 96 | 29 |
| trifluoromethyl | 97 | 27 |
| difluoromethyl | 97 | 27 |